[4+2] cycloaddition: 6 computed examples (electronic energies, gas phase; relative to separate molecules; from a machine-learned potential, ±0.8 kcal/mol)

(barrier, reaction energy; kcal/mol)
- C#CC#CNC.FC1C=NCO1 → CNC1=C=C=C[C@@H]2[C@@H](F)OCN12: 28.9, -2.9
- N#C/C(Br)=C/F.OC1=CC=NC1 → OC12C=CN(C1)N=C2/C(Br)=C/F: 40.4, +27.2
- BOC(C)=O.O=NC1=NC1Cl → BO[C@@]1(C)ON=C2[C@H](Cl)N2O1: 42.6, +16.6
- C=C(N)C(=C)F.C[SiH](Br)C#N → C[SiH](Br)C1=NCC(F)=C(N)C1: 28.6, -15.3
- Brc1ccoc1.NOC1=C(S)C1 → NO[C@@]12C[C@]1(S)[C@H]1O[C@@H]2C=C1Br: 12.7, -31.6
- N#C/C(Br)=C/F.OC1=CC=NC1 → O[C@@]12CN=C[C@@H]1[C@@H](F)C(Br)=C=N2: 31.7, +14.4